Easiest reactions found, calculated (gas phase, no zero-point energy; relative to separate molecules; machine-learned potential, ±0.6 kcal/mol)

# CC1=C2CC12.C[C@@H]1C[C@]1(P)S
→ CC1=CC[C@H]1S[C@@]1(P)C[C@H]1C: Ea = 2 kcal/mol, energy change -70 kcal/mol

* * *

# C=CC(=C)C.OCCl
→ C=CC(C)(C)OCCl: Ea = 45 kcal/mol, energy change -14 kcal/mol  (addition)
→ CC(C)=CCOCCl: Ea = 49 kcal/mol, energy change -14 kcal/mol  (addition)
→ C=C(C)C(C)OCCl: Ea = 49 kcal/mol, energy change -16 kcal/mol  (addition)
→ C=C(C)CCOCCl: Ea = 53 kcal/mol, energy change -12 kcal/mol  (addition)
→ C=CC(C)COCCl: Ea = 57 kcal/mol, energy change -11 kcal/mol  (addition)